Isomers, calculated energies in kJ/mol (gas phase, no zero-point energy; best shapes found; machine-learned potential)

C=COc1occc1C(=O)F  0
C=CO/C(F)=C1/C=COC1=O  50 ± 3
C=COC(=O)C1(C(=O)F)C=C1  136 ± 3

C[Si](O)(S)CN  0
C[C@H](N)[Si@@H](O)S  46 ± 2
C[Si@@H](O)[C@H](N)S  115 ± 2
C[Si@@H](O)[C@H]([NH3+])[S-]  186 ± 2

CCC#CN(C)CC(C)=S  0
CC(=S)CN(C)C=C1CC1  5 ± 3
C=C(S)CN(C)C#CCC  16 ± 3

CC(C=O)CC/C=N/O  0
CC(C=O)C/C=C/NO  57 ± 3
CC(C=O)CCCN=O  67 ± 3

Cc1c[nH]c2occc12  0
C=CC1=C(C)C=NC1=O  20 ± 3
CC1=CN=C2OCC=C12  36 ± 3
C=C1C=NC2OCC=C12  102 ± 3
CC1=C[N+]#C/C1=C\C[O-]  448 ± 9

C/C(=C/O)C(=O)NSN  0
CC(C=O)/C(O)=N/SN  55 ± 3
CC1=C(O)NSNC1O  73 ± 3
CC(=C/O)/C(O)=N\SN  76 ± 3

C=CC(C)=C=CBr  0
C=C(C#CBr)CC  32 ± 2
CC1(C#CBr)CC1  63 ± 2
CC(Br)=C=C1CC1  72 ± 2
C[C@@]12C[C@@H]1/C2=C/Br  81 ± 2

CC(C)C=C=N  0
CC=C=C(C)N  29 ± 2
CC(C)=C=CN  33 ± 2
CC(C)C#CN  49 ± 2
CC1C/C1=C/N  55 ± 2
C[C@@H]1C[C@@H]1[C]N  152 ± 2

CC1=NC(=O)NC(C)N1C  0
C=C1NC(=O)NC(C)N1C  10 ± 3
C=C(N=C=O)N(C)C(C)N  103 ± 3
C=C(/N=C/[O-])[N+](=C)C(C)N  267 ± 3

C(=C1/CS1)/P1CCNC1  0
SCC#CP1CCNC1  20 ± 3
C=C=C(S)P1CCNC1  22 ± 3
C=NCP(C)C#CCS  80 ± 3
C=NCCP=C=CCS  89 ± 3
C=CNCP=C=CCS  90 ± 3